Calculated reactions (gas phase, electronic energies; closed-shell steps only)

product, barrier (eV)

# CC1(C)COC12CC2
C=O.CC(C)=C1CC1	3.06 ± 0.02  (retro-[2+2] cycloaddition)
C=C1CC(C)(C)CO1	3.28 ± 0.09
CC(C)(CO)C1=CC1	3.41 ± 0.01